Computed reactions and barriers (gas phase, electronic energies; products apart; from a machine-learned potential, ±3 kJ/mol)

C[C@@H](O)[C@@H](C)C(=[CH2:1])[S:2][CH2:3][CH2:4]C>>C[C@@H](O)[C@@H](C)C([CH3:1])=[S:2].C[CH:4]=[CH2:3]
broken S2–C3, C4–H5; formed C1–H5
energy change +79 kJ/mol, barrier 201 kJ/mol

C=C(SCCC)[C@H](C)[C@@H:1]([CH3:2])[OH:3]>>C=C(SCCC)C(C)[CH:1]=[CH2:2].[OH2:3]
broken C1–O3, C2–H4; formed O3–H4
energy change +67 kJ/mol, barrier 303 kJ/mol

CCCS[C:2]([C@H](C)[C@@H](C)[OH:3])=[CH2:1]>>CCCS[C@@H:2]1[C@H](C)[C@@H](C)[O:3][CH2:1]1
broken O3–H4; formed C1–O3, C2–H4
energy change -24 kJ/mol, barrier 315 kJ/mol

C=C(SCCC)[C@H:1](C)[C@@H:2](C)[OH:3]>>C=C(SCCC)[CH2:1]C.C[CH:2]=[O:3]
broken C1–C2, O3–H4; formed C1–H4
energy change +62 kJ/mol, barrier 382 kJ/mol

C=C(SCCC)[C@H](C)[C@@H:1]([CH3:2])[OH:3]>>C=C(SCCC)C(C)[CH:1]=[O:3].[CH4:2]
broken C1–C2, O3–H4; formed C2–H4
energy change +61 kJ/mol, barrier 385 kJ/mol

C[C@@H](O)[C@@H](C)[C:2](SCC[CH3:3])=[CH2:1]>>C[C@@H](O)[C@@H](C)[C@:2]1([CH3:1])SCC[CH2:3]1
broken C3–H4; formed C1–H4, C2–C3
energy change -60 kJ/mol, barrier 431 kJ/mol